Computed reactions and barriers (gas phase, no zero-point energy; closed-shell steps only)

CN1C(=[CH2:1])[O:2][C@@H:3]2[C@H]1C[CH2:4]2>>CN(C([CH3:1])=[O:2])C1C[CH:4]=[CH:3]1
broken O2–C3, C4–H5; formed C1–H5
barrier 2.59 ± 0.03 eV, ΔE -0.28 ± 0.03 eV

C=C1N(C)[C@H]2C[CH2:3][C@H:2]2[O:1]1>>C=C(N(C)C1C[CH:3]=[CH:2]1)[OH:1]
broken O1–C2, C3–H4; formed O1–H4
barrier 3.25 ± 0.03 eV, ΔE +0.77 ± 0.03 eV

CN1C(=[CH2:1])O[C@H]2CC[C@H:2]21>>C[N+]1=C([CH3:1])OC2CC[C-:2]21
broken C2–H3; formed C1–H3
barrier 3.84 ± 0.03 eV, ΔE +1.77 ± 0.03 eV

C=[C:1]1N(C)[C@H]2C[CH2:4][C@H:3]2[O:2]1>>C=[C:1]1N(C)C([CH:3]=[O:2])C[CH2:4]1
broken C1–O2, C3–C4; formed C1–C4
barrier 3.98 ± 0.03 eV, ΔE -0.71 ± 0.03 eV

CN1[C@H]2CC[C@H]2[O:3][C:2]1=[CH2:1]>>CN([C@H]1CC[C@H]1[OH:3])[C:2]#[CH:1]
broken C1–H4, C2–O3; formed O3–H4
barrier 4.01 ± 0.03 eV, ΔE +1.54 ± 0.03 eV

CCCCC(CF)[C:1]1=C(F)[NH:2]1>>CCCC[C@H](CF)[C@@H:1]1C(F)=[N:2]1
broken N2–H3; formed C1–H3
barrier 3.21 ± 0.09 eV, ΔE -1.55 ± 0.03 eV